Calculated reaction energies (electronic energies, gas phase; reactants and products apart; closed-shell steps only; machine-learned potential, ±4 kJ/mol)

reactant: CCSC1=NS1.CS/C(Cl)=C\O
product: CCS[C@@]1([C@@](Cl)(C=O)SC)NS1
reaction energy: -96 kJ/mol

reactant: CCSC1=NS1.CS/C(Cl)=C\O
product: CCSC1=NS[C@@H](O)[C@@]1(Cl)SC
reaction energy: -215 kJ/mol

reactant: CCSC1=NS1.CS/C(Cl)=C\O
product: CCSC1(O/C=C(/Cl)SC)NS1
reaction energy: -47 kJ/mol

reactant: C=NC(C)/C(=N\O)NO
product: CC1NCN(O)/C1=N/O
reaction energy: -49 kJ/mol

reactant: C=NC(C)/C(=N\O)NO
product: C#N.CC=C(NO)NO
reaction energy: 77 kJ/mol